Calculated start, saddle point and product (gas phase, no zero-point energy; from a machine-learned potential, ±0.6 kcal/mol)

CCNC(=N)N → CCN=C(N)N ([1,3] hydrogen shift)

Reactant (Å):
C 0.511 -1.962 1.092
C 0.497 -0.850 0.062
N -0.506 0.134 0.426
C -0.655 1.326 -0.251
N -1.125 2.340 0.373
N -0.355 1.266 -1.606
H -0.464 -2.443 1.145
H 0.753 -1.568 2.078
H 1.258 -2.711 0.838
H 0.244 -1.272 -0.913
H 1.497 -0.406 -0.014
H -0.610 0.286 1.417
H -1.257 3.125 -0.256
H -0.211 2.165 -2.031
H 0.332 0.588 -1.888

Transition state (Å), 42 kcal/mol above it:
C 0.533 -1.958 1.168
C 0.503 -0.967 0.020
N -0.467 0.073 0.292
C -0.540 1.211 -0.378
N -1.100 2.094 0.454
N -0.130 1.426 -1.656
H -0.453 -2.393 1.314
H 0.822 -1.457 2.090
H 1.242 -2.759 0.970
H 0.237 -1.494 -0.903
H 1.504 -0.541 -0.124
H -1.052 0.919 1.137
H -1.733 2.784 0.071
H 0.113 2.368 -1.902
H 0.433 0.711 -2.083

Product (Å), at -3 kcal/mol:
C 0.651 -2.141 0.923
C 0.469 -0.996 -0.055
N -0.383 0.024 0.530
C -0.515 1.118 -0.109
N -1.220 2.179 0.452
N -0.019 1.409 -1.371
H -0.314 -2.576 1.172
H 1.104 -1.776 1.844
H 1.288 -2.918 0.502
H 0.025 -1.377 -0.983
H 1.454 -0.586 -0.317
H -1.700 1.877 1.285
H -1.847 2.630 -0.196
H 0.230 2.375 -1.507
H 0.687 0.775 -1.703

Bond lengths, start to saddle to product (Å; atoms in order): N3–H12 1.01, 1.33, 2.39; N5–H12 2.36, 1.36, 1.01


C=C(NC)C(C)(CF)CCl → C/N=C(/C)C(C)(CF)CCl ([1,3] hydrogen shift)

Reactant (Å):
C 0.710 -0.385 -2.047
C 0.450 -0.491 -0.736
N 0.638 -1.728 -0.076
C -0.533 -2.447 0.432
C 0.084 0.728 0.119
C 0.719 2.000 -0.458
C -1.418 0.993 0.114
F -2.129 -0.012 0.755
C 0.613 0.491 1.537
Cl 0.247 1.847 2.650
H 0.938 -1.267 -2.630
H 0.732 0.563 -2.558
H 1.152 -2.337 -0.696
H -1.315 -2.565 -0.323
H -0.968 -1.933 1.281
H -0.202 -3.431 0.758
H 0.284 2.257 -1.422
H 0.554 2.834 0.218
H 1.790 1.860 -0.591
H -1.633 1.924 0.639
H -1.774 1.048 -0.912
H 0.179 -0.388 1.993
H 1.694 0.385 1.517

Transition state (Å), 62 kcal/mol above it:
C 0.606 -0.759 -2.096
C 0.326 -0.591 -0.690
N 0.258 -1.814 -0.199
C -0.530 -2.274 0.938
C 0.149 0.705 0.077
C 0.951 1.816 -0.617
C -1.314 1.123 -0.048
F -2.175 0.125 0.372
C 0.686 0.585 1.527
Cl -0.462 1.037 2.821
H -0.283 -1.052 -2.649
H 1.225 -0.049 -2.632
H 0.637 -2.100 -1.408
H -1.414 -2.786 0.562
H -0.870 -1.465 1.578
H 0.060 -2.986 1.512
H 0.615 1.968 -1.641
H 0.834 2.748 -0.064
H 2.011 1.563 -0.642
H -1.512 2.010 0.552
H -1.531 1.320 -1.096
H 1.008 -0.426 1.748
H 1.535 1.248 1.656

Product (Å), at -2 kcal/mol:
C 0.733 -0.414 -2.150
C 0.347 -0.672 -0.712
N 0.335 -1.901 -0.380
C -0.070 -2.444 0.905
C -0.028 0.589 0.115
C 0.678 1.827 -0.450
C -1.523 0.841 -0.023
F -2.259 -0.204 0.518
C 0.360 0.414 1.586
Cl 0.100 1.892 2.568
H -0.045 0.146 -2.674
H 1.653 0.164 -2.228
H 0.868 -1.372 -2.639
H -0.210 -3.514 0.774
H -1.001 -2.021 1.275
H 0.715 -2.310 1.650
H 0.397 2.010 -1.484
H 0.414 2.705 0.134
H 1.760 1.706 -0.405
H -1.802 1.749 0.510
H -1.800 0.931 -1.074
H -0.230 -0.345 2.076
H 1.416 0.170 1.671

Bond lengths, start to saddle to product (Å; atoms in order): N3–H13 1.01, 1.30, 2.38; C1–H13 2.41, 1.51, 1.08